Lowest calculated barriers found (gas phase, electronic energies; reactants and products apart; closed-shell steps only; from a machine-learned potential)

reaction, reaction energy, barrier (kcal/mol)
CSC1=N[C@]12C[C@H](C)C(=O)O2 >> CSC(=N)C1=CC(C)C(=O)O1  -18.8 ± 0.8  58.1 ± 2.2
C=NC(C)=C=N.SC1=NCCS1 >> C=NC(C)=C=N.S=C1NCCS1  -9.3 ± 0.8  8.2 ± 0.8
C=NC(C)=C=N.SC1=NCCS1 >> C/C(C=N)=N/CSC1=NCCS1  -33.6 ± 0.8  24.4 ± 0.9
CCC(C)(C#CN=S)OC >> CO[C@]1(C)CC[C@H]1C#[N+][S-]  -33.9 ± 2.1  39.8 ± 2.1
CCC(C)(C#CN=S)OC >> C=O.CCC(C)=C=CN=S  3.7 ± 2.1  40.1 ± 2.1
CCC(C)(C#CN=S)OC >> CO[C@]1(C)C(=C=NS)[C@H]1C  -7.9 ± 2.1  52.4 ± 2.1
CCC(C)(C#CN=S)OC >> CCC1(OC)CC1=C=NS  -5.5 ± 2.1  54.8 ± 2.1
c1ccc(C2CSCS2)cc1 >> [CH2-][S+]1CC(c2ccccc2)S1  43.5 ± 0.8  68.4 ± 2.2
c1ccc(C2CSCS2)cc1 >> [CH2-][S+]1SCC1c1ccccc1  43.2 ± 0.8  68.8 ± 2.2
c1ccc(C2CSCS2)cc1 >> C1=CC2(C=CC1)[C@H]1SCS[C@H]12  40.7 ± 0.8  85.3 ± 0.8